Calculated barriers (gas phase, electronic energies)

Reactions of C=C=C(NC)[C@@H](C)[C@@H](F)CN
→ C=C/C(=N/C)[C@@H](C)[C@@H](F)CN: barrier 52 ± 1 kcal/mol  ([1,3] hydrogen shift)
→ C=C[C@@]1(NC)NC[C@H](F)[C@@H]1C: barrier 54 ± 2 kcal/mol
→ C=CC(F)CN.CC#CNC: barrier 61 ± 1 kcal/mol
→ C=C=C(NC)C(C)[C-](F)C[NH3+]: barrier 74 ± 1 kcal/mol  ([1,3] hydrogen shift)

---

Reactions of CPO[C@@]1(Br)N[C@@H]2C[C@@H]2O1
→ CPOC1=[NH+][C@@H]2C[C@@H]2O1.[Br-]: barrier 4 ± 1 kcal/mol  (dissociation)
→ BrC1=N[C@@H]2C[C@@H]2O1.CPO: barrier 48 ± 1 kcal/mol
→ CPO/C(Br)=N/[C@@H]1C[C@@H]1O: barrier 52 ± 1 kcal/mol
→ Br.CPOC(=O)NC1C=C1: barrier 75 ± 1 kcal/mol  (loss of hydrogen bromide)
→ CPOC(O)(Br)NC1C=C1: barrier 87 ± 1 kcal/mol

---

Reactions of CCN=C=C(C)F
→ C=C.CC(F)C#N: barrier 37 ± 1 kcal/mol  (loss of ethylene)
→ C/C=N/C=C(/C)F: barrier 68 ± 1 kcal/mol  ([1,3] hydrogen shift)
→ C=C=C=NCC.F: barrier 72 ± 1 kcal/mol  (loss of hydrogen fluoride)
→ CC#C/N=C/C.F: barrier 79 ± 1 kcal/mol  (loss of hydrogen fluoride)

---

Reactions of CC(=O)CN(C)N
→ C=C(C)O.CN=N: barrier 48 ± 1 kcal/mol
→ C/C(O)=C/N(C)N: barrier 51 ± 1 kcal/mol
→ C=NC.CC(N)=O: barrier 61 ± 1 kcal/mol
→ C=NCC(C)=O.N: barrier 72 ± 1 kcal/mol  (loss of ammonia)
→ C.CN1CC(=O)N1: barrier 99 ± 1 kcal/mol  (loss of methane)